Ring closure (ring of 4): 12 computed examples (electronic energies, gas phase; closed-shell steps only; from a machine-learned potential)

reaction energy in kcal/mol
C=C=C(O)C(=C)C1(C)NO1>>C=C1CC(C2(C)NO2)=C1O  -13.0 ± 0.7
CS(=O)C(C=O)/C=C/[N+](=O)[O-]>>CS(=O)C(C=O)C1C=[N+]([O-])O1  20.1 ± 0.8
B/C=C(\N)[SiH3]>>[SiH3]C1=C[BH2-][NH2+]1  2.4 ± 0.4
C=C(Cl)/C(=C\CC)N=N>>C=C(Cl)C1=NNC1CC  -0.9 ± 0.6
C=C(/C=C\O)OC>>COC1=CC(O)C1  13.2 ± 0.3
C=C(C)/C=C/C(C=O)C(C)C>>CC1=C[C@@H]([C@H](C=O)C(C)C)C1  10.7 ± 0.4
C/C=C(Cl)/C(F)=C(/C)N>>C[C@@H]1C(Cl)=C(F)[C@]1(C)N  9.1 ± 0.6
CP(C)C(C=O)/C=C/[N+](=O)[O-]>>CP(C)[C@@H](C=O)[C@@H]1C=[N+]([O-])O1  20.2 ± 0.8
O=CC(/C=C\[N+](=O)[O-])C(F)(F)F>>O=C[C@@H]([C@@H]1C=[N+]([O-])O1)C(F)(F)F  17.6 ± 0.8
CC(=O)/C=C(/C)Cl>>CC1=CC(C)(Cl)O1  21.7 ± 0.5
C=C(C=S)C(C)CC>>CCC(C)C1=CSC1  3.8 ± 0.6
C#C/C=C/C(C=O)C(C)C>>CC(C)C(C=O)C1C=C=C1  70.7 ± 2.0